Easiest reactions found, calculated (electronic energies, gas phase; products apart; closed-shell steps only)

reaction, barrier, reaction energy (kJ/mol)
CCP(CO)COC(C)CS>>C=O.CCPCOC(C)CS,239 ± 3,101 ± 3
CCP(CO)COC(C)CS>>C=P(O)(CC)COC(C)CS,299 ± 9,-4 ± 3
CCP(CO)COC(C)CS>>C=P(CC)(CO)OC(C)CS,303 ± 3,-4 ± 3
C=NC1(N)CSN1C>>C=NSC/C(N)=N\C,131 ± 2,-67 ± 2
C=NC1(N)CSN1C>>C=NC(=N)CSNC,200 ± 2,-27 ± 2
C=NC1(N)CSN1C>>C=N/C(N)=N\C.C=S,207 ± 2,24 ± 2
C=NC1(N)CSN1C>>C=N.CN1SCC1=N,239 ± 2,53 ± 2